Calculated reactions and barriers (electronic energies, gas phase; products apart; ±0.5 kcal/mol)

CC1=C(Cl)[CH:1](C)[O:2]1>>CC(/C(Cl)=[CH:1]/C)=[O:2]
broken C1–O2
energy change -26 kcal/mol, Ea = 26 kcal/mol

C[C:1]1=[C:2](Cl)[CH:3](C)[O:4]1>>C[C:1]#[C:2]Cl.C[CH:3]=[O:4]
broken C1–O4, C2–C3
energy change +24 kcal/mol, Ea = 65 kcal/mol

CC1C(Cl)=[C:2]([CH3:1])[O:3]1>>CC(C(Cl)=[C:2]=[CH2:1])[OH:3]
broken C1–H4, C2–O3; formed O3–H4
energy change +5 kcal/mol, Ea = 82 kcal/mol